Calculated reactions, lowest barriers found (electronic energies, gas phase; products apart; closed-shell steps only; from a machine-learned potential)

reaction, barrier, reaction energy (eV)
C[C@H]1S[C@@H](C)[C@@]1(S)C#N>>C=CSC(C)C(S)=C=N  2.59 ± 0.03  1.34 ± 0.03
C[C@H]1S[C@@H](C)[C@@]1(S)C#N>>C=C[C@](S)(C#N)[C@H](C)S  2.71 ± 0.09  0.34 ± 0.03
C[C@H]1S[C@@H](C)[C@@]1(S)C#N>>C[C@H]1S[C@@H](C)[C@]12SC2=N  2.80 ± 0.03  0.63 ± 0.03
C[C@H]1S[C@@H](C)[C@@]1(S)C#N>>C/C=C(/S)C#N.CC=S  2.82 ± 0.03  1.08 ± 0.03
C[C@H]1S[C@@H](C)[C@@]1(S)C#N>>CCC(S)(C#N)C(C)=S  3.23 ± 0.09  0.12 ± 0.03
C[C@H]1S[C@@H](C)[C@@]1(S)C#N>>C[C@H]1SCC[C@@]1(S)C#N  3.80 ± 0.03  -0.55 ± 0.03